Easiest reactions found, calculated (electronic energies, gas phase; reactants and products apart; closed-shell steps only; ±0.6 kcal/mol)

CC(=O)O.O=S(=O)(Cl)CC1CCC1
* CC(=O)OO.O=S(Cl)CC1CCC1, ΔE = 69.7 kcal/mol; barrier 89.8 kcal/mol

N.O=S(=O)(Cl)CC(F)F
* Cl.NS(=O)(=O)CC(F)F, ΔE = -7.7 kcal/mol; barrier 35.8 kcal/mol
* NS(=O)(O)(Cl)CC(F)F, ΔE = 27.7 kcal/mol; barrier 47.8 kcal/mol  (addition)
* Cl.N=S(=O)(O)CC(F)F, ΔE = 18.4 kcal/mol; barrier 53.6 kcal/mol

C#CCS(=O)(=O)Cl.N
* [CH-]=C([NH3+])CS(=O)(=O)Cl, ΔE = 27.8 kcal/mol; barrier 39.1 kcal/mol  (addition)
* C#CCS(=N)(=O)O.Cl, ΔE = 19.1 kcal/mol; barrier 53.2 kcal/mol
* C#CCS(N)(=O)(O)Cl, ΔE = 25.7 kcal/mol; barrier 53.2 kcal/mol  (addition)